Computed reactions, easiest found (electronic energies, gas phase; products apart; machine-learned potential)

reaction, barrier, reaction energy (kcal/mol)
NC1=NC=COC1 -> C=C(N)/N=C\C=O | 38 ± 1 | 14 ± 1
NC1=NC=COC1 -> N=C1COC=CN1 | 48 ± 1 | 2 ± 1
NC1=NC=COC1 -> NC1=COCC=N1 | 52 ± 1 | 11 ± 1
NC1=NC=COC1 -> N=C1COCC=N1 | 74 ± 1 | 7 ± 1
NC1=NC=COC1 -> CO/C=C\N=C=N | 97 ± 1 | 23 ± 1
OCC1=NN=CC1 -> OCC1=CCN=N1 | 31 ± 1 | 5 ± 1
OCC1=NN=CC1 -> O=CC1CC=NN1 | 44 ± 1 | -3 ± 1
OCC1=NN=CC1 -> O/C=C1\CC=NN1 | 71 ± 1 | 5 ± 1
OCC1=NN=CC1 -> O/C=C1\CCN=N1 | 80 ± 1 | 3 ± 1
C[C@@H]1[SiH2][C@@]1(C)N(C)C -> C[C@@H]1[SiH-][C@@]1(C)[NH+](C)C | 43 ± 1 | 26 ± 1
C[C@@H]1[SiH2][C@@]1(C)N(C)C -> CC(C(C)[SiH2-])=[N+](C)C | 45 ± 2 | 9 ± 1
C[C@@H]1[SiH2][C@@]1(C)N(C)C -> C=CC(C)([SiH3])N(C)C | 47 ± 1 | -5 ± 1
C[C@@H]1[SiH2][C@@]1(C)N(C)C -> CC1=C(C)[SiH2]1.CNC | 57 ± 1 | 17 ± 1
CC12C=CC(=C1)NC2 -> C[C@@]12CNC3=C[C@@H]1[C@H]32 | 5 ± 2 | -16 ± 2
CC12C=CC(=C1)NC2 -> CC12C=C[C-](C1)[NH+]=C2 | 37 ± 2 | -16 ± 2
CC12C=CC(=C1)NC2 -> CC12C=CC(=NC1)C2 | 41 ± 2 | -20 ± 2